Calculated barriers (gas phase, no zero-point energy; closed-shell steps only; machine-learned potential)

reaction, barrier (kJ/mol)
CC(=C=C(Br)C(C)(C)C)ON>>Br.C=C(C#CC(C)(C)C)ON,137 ± 3
CC(=C=C(Br)C(C)(C)C)ON>>CC#CC(Br)C(C)(C)C.N=O,207 ± 3
CC(=C=C(Br)C(C)(C)C)ON>>C=C(C)C.CC(C#CBr)ON,297 ± 3
CC(=C=C(Br)C(C)(C)C)ON>>CC1(ON)C=C(Br)C(C)(C)C1,446 ± 3
C=C(C)/C(CN)=N/CN>>C=C(C)C(=N)CN.C=N,270 ± 3
C=C(C)/C(CN)=N/CN>>CC(C)=C(CN)/N=C/N,284 ± 3
CC1=CCCC1(C)F>>CC1=CCC=C1C.F,215 ± 2
CC1=CCCC1(C)F>>C=C1CCC=C1C.F,216 ± 2
CC1=CCCC1(C)F>>CC1=C(C)CC=C1.F,224 ± 2
CC1=CCCC1(C)F>>C.CC1=C(F)CC=C1,344 ± 2
CC1=C=C(C)SC(C)=NO1>>CC(=O)c1nc(C)sc1C,78 ± 9
CC1=C=C(C)SC(C)=NO1>>CC#CC1(C)ON=C(C)S1,110 ± 3
CC1=C=C(C)SC(C)=NO1>>CC#CC1(C)ON1C(C)=S,122 ± 3
C[C@H]1O[C@H](N)OCC1=N>>CC(OC=N)C(=N)CO,201 ± 3
C[C@H]1O[C@H](N)OCC1=N>>CC(O)C(=N)COC=N,222 ± 3
C[C@H]1O[C@H](N)OCC1=N>>C/C=C(\N)COC(N)=O,264 ± 3
C[C@H]1O[C@H](N)OCC1=N>>C=C(N)C(C)OC(N)=O,268 ± 3
C[C@H]1O[C@H](N)OCC1=N>>C=CC(=N)COC(N)O,287 ± 3
C[C@H]1O[C@H](N)OCC1=N>>CC1=C(N)COC(N)O1,316 ± 3
CO/C=C(C)/C(C)=C\O>>COC/C(C)=C(/C)C=O,112 ± 2
C=C1CN=CC(C)C1>>C=C/C=N\CC(=C)C,255 ± 3
C=C1CN=CC(C)C1>>C=C1[CH-][NH+]=CC(C)C1,271 ± 2
C=C1CN=CC(C)C1>>C.C=C1C=NC=CC1,332 ± 2
C=C1CN=CC(C)C1>>C=CCC(=C)CN=C,357 ± 9
CNC(F)(C=S)COC>>C/N=C(\C=S)COC.F,155 ± 3
CNC(F)(C=S)COC>>CN/C(C=S)=C/OC.F,177 ± 3
CNC(F)(C=S)COC>>COC[C@]1(F)[C@H](S)N1C,199 ± 3
CNC(F)(C=S)COC>>C=N.COC/C(F)=C/S,232 ± 3
CNC(F)(C=S)COC>>C=NC(F)(CS)COC,260 ± 3